Substituent effects on [R]OC(=O)CC(=O)O ([1,3] hydrogen shift), computed (electronic energies, gas phase; closed-shell steps only; lowest routes found; from a machine-learned potential)

R = oxiranyl: O=C(O)CC(=O)OC1CO1 → O=C(C=C(O)O)OC1CO1

| R | barrier (kJ/mol) | reaction energy (kJ/mol) |
|---|---|---|
| cyano | 265 ± 3 | 22 ± 3 |
| difluoromethyl | 272 ± 3 | 27 ± 3 |
| trifluoromethyl | 272 ± 3 | 33 ± 3 |
| fluoro | 273 ± 2 | 28 ± 2 |
| hydroxy | 273 ± 1 | 29 ± 1 |
| chloro | 274 ± 2 | 28 ± 2 |
| propynyl | 275 ± 2 | 25 ± 2 |
| chloromethyl | 275 ± 3 | 28 ± 3 |
| methylsulfinyl | 276 ± 3 | 37 ± 3 |
| oxiranyl | 277 ± 2 | 28 ± 2 |
| mercapto | 278 ± 2 | 29 ± 2 |
| H | 278 ± 1 | 27 ± 1 |
| acetoxy | 278 ± 2 | 30 ± 2 |
| 2-thienyl | 278 ± 4 | 28 ± 4 |
| vinyl | 278 ± 2 | 42 ± 2 |
| methoxycarbonyl | 279 ± 2 | 35 ± 2 |
| bromo | 279 ± 2 | 29 ± 2 |
| methoxymethyl | 279 ± 2 | 29 ± 2 |
| 4-chlorophenyl | 279 ± 4 | 30 ± 4 |
| methylthio | 282 ± 3 | 31 ± 3 |
| allyl | 284 ± 2 | 32 ± 2 |
| methyl | 284 ± 1 | 33 ± 1 |
| isopropyl | 286 ± 2 | 34 ± 2 |
| isopropenyl | 286 ± 2 | 54 ± 2 |
| cyclopropyl | 286 ± 2 | 33 ± 2 |
| ethyl | 288 ± 2 | 34 ± 2 |
| dimethylphosphino | 289 ± 3 | 29 ± 3 |
| cyclobutyl | 289 ± 2 | 33 ± 2 |
| hydroxymethyl | 298 ± 2 | 29 ± 2 |
| 2-hydroxyethyl | 300 ± 2 | 45 ± 2 |